Computed reactant, transition state and product (gas phase, no zero-point energy; machine-learned potential, ±0.7 kcal/mol)

C=C(CC=C=O)C(C)CN → C=C1CCC(=O)NCC1C

Reactant (Å):
C 1.332 -1.492 0.391
C 0.315 -0.659 0.154
C -0.572 -0.122 1.253
C -0.262 -0.626 2.638
C 0.327 0.139 3.529
O 0.826 0.834 4.312
C -0.013 -0.214 -1.255
C -1.223 -0.954 -1.822
C -0.222 1.293 -1.361
N 0.896 2.011 -0.755
H 1.562 -1.824 1.392
H 1.960 -1.852 -0.414
H -1.613 -0.356 1.017
H -0.489 0.967 1.243
H -0.472 -1.642 2.935
H 0.855 -0.468 -1.873
H -2.126 -0.723 -1.257
H -1.393 -0.670 -2.861
H -1.072 -2.032 -1.782
H -1.134 1.573 -0.827
H -0.394 1.539 -2.415
H 0.876 2.989 -1.010
H 1.771 1.633 -1.093

Transition state (Å), 49.0 kcal/mol above it:
C -0.629 -2.403 -0.380
C -0.276 -1.167 -0.011
C -0.431 -0.789 1.453
C 0.550 0.152 2.176
C 0.451 1.564 1.949
O 0.435 2.561 2.618
C 0.208 -0.152 -1.037
C -0.367 -0.370 -2.433
C -0.028 1.291 -0.596
N 0.918 1.660 0.471
H -0.950 -3.124 0.360
H -0.625 -2.732 -1.407
H -0.402 -1.726 2.007
H -1.454 -0.415 1.582
H 0.612 -0.088 3.232
H 1.296 -0.255 -1.107
H -1.456 -0.313 -2.422
H 0.014 0.387 -3.118
H -0.085 -1.340 -2.833
H -1.055 1.445 -0.257
H 0.143 1.954 -1.442
H 1.389 2.544 0.323
H 1.473 0.662 1.014

Product (Å), at -34.0 kcal/mol:
C -0.784 -2.330 -0.404
C -0.385 -1.118 -0.010
C -0.507 -0.700 1.430
C 0.728 0.017 1.974
C 0.861 1.492 1.652
O 1.443 2.240 2.422
C 0.197 -0.081 -0.942
C -0.028 -0.387 -2.416
C -0.352 1.308 -0.601
N 0.329 1.978 0.496
H -1.177 -3.037 0.313
H -0.736 -2.650 -1.434
H -0.708 -1.580 2.039
H -1.373 -0.042 1.549
H 0.743 -0.027 3.060
H 1.277 -0.037 -0.766
H -1.093 -0.425 -2.649
H 0.432 0.382 -3.035
H 0.411 -1.342 -2.695
H -1.429 1.239 -0.414
H -0.223 1.953 -1.469
H 0.473 2.971 0.405
H 1.639 -0.480 1.631

Changing bonds at start, saddle and product (Å; atoms numbered as listed): N10-H23 1.01, 1.27, 3.01; C4-H23 4.81, 1.57, 1.09; C5-N10 4.71, 1.55, 1.36